Computed reactant, transition state and product (gas phase, no zero-point energy; ±0.4 kcal/mol)

SCC1=N[C@H]2O[C@@H]12 → O=CC1N=C1CS

Start (Å)
S 1.61 -2.01 -0.57
C 1.39 -0.21 -0.73
C 0.19 0.24 -0.00
N 0.12 1.04 1.01
C -1.39 0.89 0.98
O -1.85 1.36 -0.27
C -1.31 0.00 -0.17
H 1.73 -2.02 0.76
H 2.27 0.32 -0.36
H 1.28 -0.03 -1.80
H -2.02 0.95 1.85
H -1.91 -0.82 -0.52

Saddle point (Å), 25.3 kcal/mol above the start
S 1.92 -1.81 -0.50
C 1.55 -0.03 -0.55
C 0.19 0.27 -0.03
N -0.21 1.30 0.66
C -1.73 0.74 0.78
O -2.56 1.41 0.09
C -1.11 -0.28 -0.19
H 1.86 -1.93 0.83
H 2.29 0.54 -0.01
H 1.60 0.24 -1.61
H -1.90 0.45 1.82
H -1.61 -0.57 -1.11

Product (Å), -27.2 kcal/mol from the start
S 1.37 -1.88 0.26
C 1.63 -0.23 -0.46
C 0.45 0.62 -0.24
N 0.09 1.66 0.36
C -1.94 0.09 0.46
O -3.07 -0.18 0.13
C -0.98 0.81 -0.41
H 1.38 -1.46 1.53
H 2.52 0.24 -0.06
H 1.77 -0.40 -1.53
H -1.53 -0.18 1.45
H -1.38 1.24 -1.32

Bond lengths, start to saddle to product (Å; atoms in order): N4–C5 1.51, 1.63, 2.56; O6–C7 1.46, 2.24, 2.37; N4–C7 2.12, 2.00, 1.57


BC[N+](=O)[O-] → O=[N+]1C[BH2-]O1 (ring closure (ring of 4))

Start (Å)
B 0.50 -1.24 -0.14
C -0.49 -0.04 -0.32
N -0.07 1.16 0.45
O 0.66 1.96 -0.11
O -0.45 1.25 1.61
H 0.24 -2.24 -0.72
H 1.46 -1.15 0.55
H -1.48 -0.31 0.03
H -0.55 0.25 -1.36

Saddle point (Å), 2.6 kcal/mol above the start
B 0.13 1.22 0.11
C -0.07 -0.27 0.60
N -0.01 -1.09 -0.63
O 0.46 -2.21 -0.62
O -0.48 -0.53 -1.62
H 1.08 1.45 -0.57
H -0.59 2.09 0.46
H -1.06 -0.47 1.02
H 0.68 -0.63 1.29

Product (Å), -5.1 kcal/mol from the start
B 0.02 1.05 -0.17
C 0.06 -0.29 0.77
N -0.03 -1.04 -0.51
O -0.05 -2.20 -0.76
O -0.08 -0.11 -1.39
H 1.04 1.65 -0.33
H -1.01 1.66 -0.19
H -0.79 -0.57 1.37
H 0.98 -0.59 1.26

Changing bonds at start, saddle and product (Å; atoms numbered as listed): B1–O5 3.18, 2.53, 1.69


CBCCN → C[BH-]1CC[NH2+]1 (ring closure (ring of 4))

Start (Å)
C -0.96 -0.21 -2.17
B 0.00 0.11 -0.99
C -0.07 -0.64 0.38
C 0.89 -0.17 1.47
N 0.69 1.21 1.91
H -0.37 -0.68 -2.96
H -1.35 0.71 -2.63
H -1.79 -0.87 -1.93
H 0.86 0.93 -1.17
H 0.10 -1.70 0.15
H -1.10 -0.62 0.75
H 1.92 -0.25 1.12
H 0.82 -0.81 2.35
H -0.25 1.33 2.26
H 0.79 1.84 1.13

Saddle point (Å), 4.8 kcal/mol above the start
C -1.20 0.21 -1.63
B 0.15 -0.13 -0.93
C 0.30 -1.11 0.30
C 0.90 -0.17 1.34
N 0.30 1.15 1.21
H -1.24 -0.39 -2.55
H -1.26 1.25 -1.96
H -2.09 -0.04 -1.05
H 1.17 0.31 -1.39
H 0.95 -1.97 0.12
H -0.67 -1.49 0.65
H 1.97 -0.04 1.15
H 0.80 -0.54 2.36
H -0.70 1.25 1.25
H 0.82 1.92 0.83

Product (Å), -8.3 kcal/mol from the start
C -1.23 0.33 -1.48
B 0.15 0.07 -0.73
C 0.35 -1.22 0.27
C 0.92 -0.25 1.30
N 0.28 0.97 0.71
H -1.32 -0.34 -2.34
H -1.31 1.35 -1.88
H -2.10 0.15 -0.84
H 1.16 0.35 -1.34
H 1.02 -2.02 -0.02
H -0.59 -1.65 0.61
H 1.99 -0.14 1.20
H 0.67 -0.39 2.35
H -0.63 1.15 1.12
H 0.83 1.82 0.75

Bond lengths, start to saddle to product (Å; atoms in order): B2–N5 3.18, 2.49, 1.71